Isomers, calculated energies in kJ/mol (gas phase, electronic energies; best shapes found; machine-learned potential)

CC1=[N+]=CCC1C < CC1CCCC#[N+]1 < C=C=[N+]=CC(C)C < C[CH+]C(C)CC#N
0, 38 ± 2, 83 ± 2, 104 ± 2

C/C=C(/C)N(N)C(=S)CC < CCC1=[N+]([NH-])C(C)(CC)S1 < CC[C@]1([S-])[C@H](C)C(C)=[N+]1N
0, 90 ± 3, 109 ± 3

CCC1C=C(CN)SS1 < CCC(=S)/C=C(\S)CN ≈ CC/C(S)=C/C(=S)CN < CCC(=S)CC(=S)CN < CC[C@H]1S[C@H]1C(=S)CN ≈ CC/C=C\C(CN)=S=S < CCC(C=S)C(=S)CN
0, 48 ± 3, 48 ± 3, 67 ± 3, 76 ± 3, 76 ± 3, 88 ± 3

C=C(C(C)=S)C(C)(N)Cl ≈ C/C(Cl)=C1\CSC1(C)N < CC(=N)/C(CS)=C(/C)Cl
0, 0, 3 ± 3

CC1(C)CS[C@H]2S[C@H]21 < CC1(C)CSC=C1S < CC/C(C)=C(/S)C=S < CC(C)CSC=C=S < CC1(C)[C@H]2SC[C@]21S < CC1(C)CS[C]C1S
0, 11 ± 2, 65 ± 2, 107 ± 2, 126 ± 2, 189 ± 2

O=C1C=C(O)C2(CC2)C1 < CC1=C(O)C(=C=O)CC1 < CC1(C(=O)C=C=O)CC1 < CC1(C(O)=C=C=O)CC1 < CCC1(C)C(=O)C1=C=O
0, 28 ± 2, 48 ± 2, 122 ± 2, 147 ± 2

CC[C@H]1[C@@H](O)[C@H](N)N[C@@H]1C < CCC[C@@H](C)N[C@@H](N)C=O < C/C=N\[C@@H](N)[C@H](O)CCC
0, 46 ± 3, 48 ± 3

O=C(O)CCF < CC(=O)OCF < C=C(O)OCF
0, 21 ± 2, 133 ± 2

C=CCCC(=O)CC < C/C=C1/CCCCO1 < C/C=C/CCCC=O < CC=C=CCCCO
0, 1 ± 1, 21 ± 1, 119 ± 1

CC#CB(C)NC(=O)F < CC#CB(C)OC(=N)F < CB=C=C(C)NC(=O)F < CC#C[B-]1(C)O[NH+]=C1F < CC#CB(C)C1(F)NO1
0, 80 ± 3, 213 ± 3, 393 ± 3, 420 ± 3